Lowest calculated barriers found (gas phase, no zero-point energy; relative to separate molecules; ±3 kJ/mol)

# CBC.c1ccncc1

| product | barrier (kJ/mol) | reaction energy (kJ/mol) |
|---|---|---|
| CB(C)C1C=CN=CC1 | 107 | 4 |
| CB(C)C1C=CCN=C1 | 145 | -4 |
| CB(C)C1C=CCC=N1 | 164 | -3 |
| CB(C)C1C=CNC=C1 | 242 | 2 |
| CBCC1C=CCC=N1 | 254 | 45 |

# CBC.[SiH3]c1ccccn1

| product | barrier (kJ/mol) | reaction energy (kJ/mol) |
|---|---|---|
| CB(C)[C@H]1C=CC=N[C@@H]1[SiH3] | 97 | 1 |
| CB(C)C1C=C([SiH3])N=CC1 | 100 | -6 |
| CB(C)N1C=CCC=C1[SiH3] | 138 | -122 |
| CB(C)C1C=CCN=C1[SiH3] | 140 | -6 |
| CB(C)C1([SiH3])C=CCC=N1 | 157 | -18 |
| CB(C)C1C=CCC([SiH3])=N1 | 158 | -5 |
| CBCC1C=CCC([SiH3])=N1 | 249 | 47 |

# CBC.c1ccc(C2CO2)nc1

| product | barrier (kJ/mol) | reaction energy (kJ/mol) |
|---|---|---|
| CB(C)[C@H]1C=CC=N[C@@H]1[C@H]1CO1 | 107 | 7 |
| CB(C)N1C=CCC=C1C1CO1 | 149 | -100 |
| CB(C)[C@H]1C=CCC([C@@H]2CO2)=N1 | 161 | -9 |